Calculated reaction path (gas phase, no zero-point energy; ±0.6 kcal/mol)

NC1(C(=C=O)CO)OP1 → Nc1[pH]oc(=O)c1CO ([1,3] shift of a group)

Reactant (Å):
N -0.627 -1.687 0.429
C 0.174 -0.584 0.813
C -0.082 0.642 0.004
C -0.616 1.702 0.575
O -1.073 2.647 1.070
C 0.247 0.646 -1.463
O -0.580 -0.237 -2.215
O 1.600 -0.831 0.979
P 0.879 -0.521 2.472
H -0.577 -1.828 -0.573
H -0.352 -2.531 0.910
H 0.197 1.662 -1.858
H 1.261 0.275 -1.602
H -1.491 0.040 -2.092
H 1.050 0.891 2.541

Transition state (Å), 6.5 kcal/mol above it:
N -0.440 -1.721 0.352
C 0.016 -0.560 0.853
C -0.137 0.619 0.005
C -0.423 1.784 0.562
O -0.689 2.824 0.995
C 0.134 0.552 -1.476
O -0.777 -0.300 -2.165
O 1.902 -0.611 1.166
P 0.916 -0.534 2.411
H -0.517 -1.818 -0.649
H -0.284 -2.557 0.887
H 0.139 1.555 -1.908
H 1.116 0.108 -1.625
H -1.657 0.073 -2.077
H 0.707 0.869 2.660

Product (Å), at -51.4 kcal/mol:
N -0.472 -1.883 0.199
C 0.087 -0.731 0.642
C 0.379 0.360 -0.105
C 0.999 1.433 0.662
O 1.338 2.517 0.283
C 0.112 0.500 -1.568
O -1.178 -0.000 -1.931
O 1.203 1.054 1.988
P 0.683 -0.469 2.352
H -0.969 -1.833 -0.677
H -0.788 -2.564 0.863
H 0.234 1.542 -1.862
H 0.817 -0.098 -2.145
H -1.834 0.606 -1.580
H -0.602 -0.152 2.867

Bond lengths, start to saddle to product (Å; atoms in order): C2–O8 1.46, 1.91, 2.50; C4–O8 3.39, 3.39, 1.39